Calculated reactions (electronic energies, gas phase; relative to separate molecules; closed-shell steps only; from a machine-learned potential)

{
  "reactant": "COC(=N)OC.OC(F)OCF",
  "reactions_kj_mol": [
    {
      "product": "COC(=N)OC.F.O=COCF",
      "barrier": 69,
      "error": 4,
      "type": "loss of hydrogen fluoride"
    },
    {
      "product": "COC(N)(OC)C(O)(F)OCF",
      "barrier": 259,
      "error": 4,
      "type": "addition"
    },
    {
      "product": "C.COC(=N)O.O=C(F)OCF",
      "barrier": 339,
      "error": 4,
      "type": "loss of methane"
    }
  ]
}

{
  "reactant": "C#C[C@H](C)[C@H](N)NC",
  "reactions_kj_mol": [
    {
      "product": "C/N=C/N.C=C=CC",
      "barrier": 177,
      "error": 2
    },
    {
      "product": "C=C=CC.CNC=N",
      "barrier": 197,
      "error": 2
    },
    {
      "product": "C#C/C(C)=C\\N.CN",
      "barrier": 255,
      "error": 2,
      "type": "loss of methylamine"
    },
    {
      "product": "C#CC(C)/C=N\\C.N",
      "barrier": 261,
      "error": 2,
      "type": "loss of ammonia"
    },
    {
      "product": "C=C1N[C@H](NC)[C@H]1C",
      "barrier": 319,
      "error": 2
    }
  ]
}

{
  "reactant": "C=C[N+](=O)[O-].[CH2-][S+](C)C",
  "reactions_kj_mol": [
    {
      "product": "C[S+](C)CCC=[N+]([O-])[O-]",
      "barrier": 11,
      "error": 3,
      "type": "addition"
    },
    {
      "product": "C=CN=O.C=O.CSC",
      "barrier": 71,
      "error": 3,
      "type": "loss of formaldehyde"
    },
    {
      "product": "C=CN([O-])OC.C=[S+]C",
      "barrier": 148,
      "error": 9,
      "type": "substitution at carbon"
    }
  ]
}

{
  "reactant": "C=COSC(C)CC",
  "reactions_kj_mol": [
    {
      "product": "CC=O.CCC(C)=S",
      "barrier": 144,
      "error": 2,
      "type": "loss of acetaldehyde"
    },
    {
      "product": "C=CCC.C=COS",
      "barrier": 295,
      "error": 3
    },
    {
      "product": "C/C=C/C.C=COS",
      "barrier": 300,
      "error": 2
    },
    {
      "product": "C#C.CCC(C)SO",
      "barrier": 342,
      "error": 2,
      "type": "loss of acetylene"
    },
    {
      "product": "C[C@@H]1[C@@H](C)OS[C@H]1C",
      "barrier": 365,
      "error": 2
    }
  ]
}

{
  "reactant": "CNC(=O)C(C)C(C)(C)S",
  "reactions_kj_mol": [
    {
      "product": "C=C(C)C(C)C(=O)NC.S",
      "barrier": 259,
      "error": 3,
      "type": "loss of hydrogen sulfide"
    },
    {
      "product": "CC(C)=S.CCC(=O)NC",
      "barrier": 314,
      "error": 3
    },
    {
      "product": "CC1SC1(C)C.CNC=O",
      "barrier": 347,
      "error": 9
    },
    {
      "product": "CCC(C)(C)S.CN=C=O",
      "barrier": 365,
      "error": 3
    },
    {
      "product": "C.CNC(=O)C(C)C(C)=S",
      "barrier": 375,
      "error": 9,
      "type": "loss of methane"
    }
  ]
}

{
  "reactant": "C[SiH](F)CC(=O)F",
  "reactions_kj_mol": [
    {
      "product": "C=C=O.C[SiH](F)F",
      "barrier": 128,
      "error": 2,
      "type": "loss of ketene"
    },
    {
      "product": "C=C(F)O[SiH](C)F",
      "barrier": 140,
      "error": 2,
      "type": "[1,3] shift of a group"
    },
    {
      "product": "C[SiH](F)C=C=O.F",
      "barrier": 227,
      "error": 2,
      "type": "loss of hydrogen fluoride"
    },
    {
      "product": "C[SiH](F)/C=C(\\O)F",
      "barrier": 291,
      "error": 2,
      "type": "[1,3] hydrogen shift"
    }
  ]
}